Calculated reactions, lowest barriers found (electronic energies, gas phase; products apart; closed-shell steps only)

reaction, reaction energy, barrier (kJ/mol)
CC1NS1 >> C/C=[NH+]/[S-]  -4 ± 1  111 ± 1
CC1NS1 >> C/C=N/S  -29 ± 1  236 ± 1
C=C(N)C(=C)OC >> COC1=C(N)CC1  47 ± 2  190 ± 2
C=C(N)C(=C)OC >> C=[O+][C-](C)C(=C)N  180 ± 2  246 ± 2
C=C(N)C(=C)OC >> C=C=C(C)N.C=O  124 ± 2  284 ± 2
C=C(N)C(=C)OC >> C=C(OC)C(C)=N  -11 ± 2  285 ± 2
C=C(N)C(=C)OC >> C#CC(=C)N.CO  149 ± 2  337 ± 2
CCP(CC)OC >> C/C=P/CC.CO  150 ± 2  272 ± 2
CCP(CC)OC >> C=O.CCPCC  128 ± 2  351 ± 2
CCP(CC)OC >> CCC(C)POC  27 ± 2  495 ± 9
COC(C)(C)C(C)(F)CN >> COC(C)(C)/C(C)=C/N.F  52 ± 3  243 ± 3
COC(C)(C)C(C)(F)CN >> COC(C)(CN)C(C)(C)F  5 ± 3  266 ± 3
COC(C)(C)C(C)(F)CN >> C=C(C)C(C)(F)CN.CO  66 ± 3  276 ± 3
COC(C)(C)C(C)(F)CN >> CO[C@H](C)C[C@@](C)(F)CN  -2 ± 3  534 ± 9
C=C(C)C(NC)C(C)=O >> C=N.CC(=O)C=C(C)C  61 ± 3  233 ± 3
C=C(C)C(NC)C(C)=O >> C=C=O.CNC=C(C)C  109 ± 3  286 ± 9
C=C(C)C(NC)C(C)=O >> C=C(C)C(NC)C(=C)O  60 ± 3  297 ± 3
C=C(C)C(NC)C(C)=O >> C=C(C)/C(NC)=C(/C)O  36 ± 3  304 ± 3
C=C(C)C(NC)C(C)=O >> CC(=O)C1N(C)C1(C)C  36 ± 3  325 ± 3
C=C(C)C(NC)C(C)=O >> C=C1CO[C@H](C)[C@H]1NC  40 ± 3  387 ± 3
C=C(C)C(NC)C(C)=O >> C/N=C/C(C)=O.C=CC  81 ± 3  446 ± 3
FCC1COCCO1 >> C=C1COCCO1.F  44 ± 2  278 ± 2
FCC1COCCO1 >> OCCOC/C=C\F  52 ± 2  323 ± 2
FCC1COCCO1 >> CC1(F)COCCO1  -56 ± 2  334 ± 3
FCC1COCCO1 >> C=COC(CO)CF  38 ± 2  373 ± 2
FCC1COCCO1 >> CC(CF)OCC=O  8 ± 2  385 ± 9
FCC1COCCO1 >> C1O[C@H]2CO[C@@H]1C2.F  5 ± 2  385 ± 2
FCC1COCCO1 >> C[C@H]1OC[C@H](CF)O1  -32 ± 2  393 ± 2
FCC1COCCO1 >> FCCC1OCCO1  -21 ± 2  410 ± 2